Calculated start, saddle point and product (gas phase, no zero-point energy; machine-learned potential, ±0.5 kcal/mol)

C=CCC(O)(O)OC → C=CCC(=O)O.CO (loss of methanol)

Start (Å)
C 2.81 -0.27 0.28
C 1.71 0.21 0.85
C 0.72 1.08 0.14
C -0.68 0.48 0.09
O -1.63 1.39 -0.41
O -1.10 0.18 1.38
O -0.60 -0.65 -0.73
C -1.75 -1.48 -0.71
H 3.51 -0.88 0.83
H 3.04 -0.07 -0.76
H 1.49 -0.01 1.88
H 0.61 2.04 0.65
H 1.04 1.27 -0.89
H -1.47 1.48 -1.35
H -2.03 0.38 1.43
H -1.84 -1.99 0.25
H -1.62 -2.21 -1.50
H -2.66 -0.91 -0.90

Saddle point (Å), 36 kcal/mol above the start
C 2.48 -0.53 0.42
C 1.48 0.15 0.99
C 0.73 1.24 0.28
C -0.73 0.94 0.10
O -1.48 1.71 -0.65
O -1.29 0.44 1.23
O -0.74 -0.27 -1.12
C -1.41 -1.48 -0.81
H 3.00 -1.31 0.96
H 2.80 -0.33 -0.59
H 1.18 -0.07 2.00
H 0.77 2.17 0.86
H 1.15 1.43 -0.70
H -1.40 0.70 -1.39
H -2.24 0.63 1.15
H -0.88 -1.99 -0.01
H -1.41 -2.11 -1.70
H -2.45 -1.30 -0.50

Product (Å), -7 kcal/mol from the start
C 1.47 -0.85 1.13
C 0.79 0.18 1.62
C 0.41 1.37 0.79
C -1.09 1.41 0.60
O -1.67 1.09 -0.41
O -1.73 1.82 1.70
O 0.17 -0.33 -2.11
C -0.22 -1.69 -2.05
H 1.73 -1.69 1.75
H 1.76 -0.88 0.09
H 0.48 0.19 2.66
H 0.70 2.29 1.29
H 0.87 1.32 -0.19
H -0.54 0.19 -1.71
H -2.68 1.78 1.50
H 0.61 -2.28 -2.43
H -1.09 -1.89 -2.67
H -0.42 -2.01 -1.03

Bond lengths, start to saddle to product (Å; atoms in order): C4-O7 1.39, 1.72, 3.45; O5-H14 0.96, 1.26, 1.95; O7-H14 2.38, 1.20, 0.96


C=CC=C.C=[NH2+] → C=C[CH+]CCN (addition)

Start (Å)
C 0.10 -0.18 2.58
C -0.42 -0.80 1.51
C 0.38 -1.14 0.34
C -0.13 -1.68 -0.78
H -0.51 0.07 3.43
H 1.15 0.06 2.63
H -1.47 -1.06 1.49
H 1.45 -0.95 0.41
H -1.18 -1.93 -0.85
H 0.51 -1.96 -1.61
C -0.52 1.11 -1.19
N 0.47 1.76 -1.69
H -1.19 0.59 -1.86
H -0.71 1.16 -0.13
H 1.12 2.26 -1.10
H 0.67 1.75 -2.68

Saddle point (Å), 6 kcal/mol above the start
C 0.26 -0.43 2.83
C -0.41 -0.74 1.68
C 0.29 -0.73 0.46
C -0.30 -0.96 -0.80
H -0.23 -0.46 3.79
H 1.30 -0.16 2.80
H -1.45 -1.03 1.70
H 1.33 -0.43 0.48
H -1.30 -1.39 -0.78
H 0.34 -1.37 -1.57
C -0.50 0.67 -1.37
N 0.67 1.23 -1.83
H -1.23 0.44 -2.14
H -0.97 1.23 -0.56
H 1.03 2.05 -1.39
H 0.88 1.15 -2.81

Product (Å), +5 kcal/mol from the start
C 0.46 -0.91 2.83
C -0.34 -1.04 1.74
C 0.05 -0.40 0.56
C -0.66 -0.47 -0.71
H 0.22 -1.40 3.77
H 1.36 -0.32 2.78
H -1.25 -1.63 1.77
H 0.96 0.19 0.56
H -1.68 -0.81 -0.60
H -0.11 -1.24 -1.27
C -0.50 0.84 -1.52
N 0.91 1.13 -1.68
H -1.06 0.72 -2.45
H -0.97 1.66 -0.97
H 1.07 2.12 -1.82
H 1.29 0.65 -2.49

Bond lengths, start to saddle to product (Å; atoms in order): C4-C11 2.85, 1.73, 1.55